[1,4] hydrogen shift, calculated barrier and reaction energy (gas phase, electronic energies; closed-shell steps only)

barrier, reaction energy in kcal/mol
- C=C=C1NCCC1(C)CC → C=C[C-]1[NH+]=CCC1(C)CC: 72.5 ± 0.7, 10.3 ± 0.7
- C=CCN=C=C=C(C)C → C=C/C=N\[C]C=C(C)C: 49.1 ± 0.7, -1.6 ± 0.6
- C=COC#CNN → C=CO/C=[C-]/[NH+]=N: 46.5 ± 0.5, 6.0 ± 0.5
- C=C1C(S)=CNCC1N → CC1=C([S-])C=[NH+]CC1N: 39.7 ± 0.7, 15.3 ± 0.6
- CC1CSC(=O)S1 → CC1C=[S+][C-](O)S1: 105.8 ± 2.1, 64.0 ± 0.5
- C#CC(=C)N(C)CC → C#C[C-](C)/[N+](C)=C\C: 75.9 ± 0.6, 24.2 ± 0.6
- C/C(CO)=C1\C=CC=[O+]1 → C=C(C[OH2+])c1ccco1: 35.5 ± 0.4, 15.7 ± 0.4
- C=C(C)C1=C([C]N)C1 → C=C(C)C1CC1=C=N: 46.6 ± 0.6, -32.7 ± 0.6
- C=C=C(C=S)OC → C=C/C(=C\[S-])[O+]=C: 41.8 ± 0.5, 18.2 ± 2.1
- CC=C=C(Cl)N(O)P(C)C → C/C=C/C(Cl)=[N+](\[O-])P(C)C: 20.4 ± 0.7, -19.2 ± 0.7